Calculated reactions, lowest barriers found (gas phase, electronic energies; from a machine-learned potential, ±2 kJ/mol)

Start: Nc1ncsc(=O)n1
1. N=c1ncsc(=O)[nH]1; activation energy 186 kJ/mol, energy change 18 kJ/mol
2. N=C(N=C=O)NC=S; activation energy 199 kJ/mol, energy change 51 kJ/mol
3. [C-]#[N+]/C(N)=N\C(=O)S; activation energy 299 kJ/mol, energy change 149 kJ/mol
4. Nc1ncoc(=S)n1; activation energy 335 kJ/mol, energy change 48 kJ/mol